Calculated relative energies of isomers, kcal/mol (gas phase, electronic energies; best shapes found; from a machine-learned potential, ±0.6 kcal/mol)

isomer,energy
C=C1C=CC1(N)CC,0.0
C#CC(N)(C=C)CC,8.6
C#C[C@@]1(CC)N[C@@H]1C,15.1
C=CC12CCC[C-]1[NH2+]2,39.7

isomer,energy
C[C@H](ON)C1=C[Si@H](O)OC1,0.0
CO[Si@@H](O)C1=CNO[C@H]1C,3.5
CO[Si@@H](O)C#C[C@H](C)ON,26.2
CO[Si@H]1O/C1=C/[C@H](C)ON,54.1

isomer,energy
CC#CC1NCCCS1,0.0
CC#C/C=N/CCCS,12.3
C=CCSC(N)C#CC,17.3
CC=C=CNCCC=S,18.6
C=C=[C-]C1[NH2+]CCCS1,59.6

isomer,energy
F[C@@]12C=NCC[C@@H]1C2,0.0
FC1=CNCC=CC1,2.1
C=C[C@@H]1C[C@]1(F)C=N,15.8

isomer,energy
C[C@@]1(CCl)CCO[C@H]1S,0.0
CC1(CCl)CCOSC1,6.8
CC(Cl)(CC=S)CCO,10.3
CC(Cl)(C=S)CCCO,10.7
CC(C=S)(CCl)CCO,11.0

isomer,energy
C[C@@H]1N=CC(=O)[C@H]1C,0.0
C[C@@H]1C=C[C@H](N)C1=O,3.8
C=CC(C)C(=O)C=N,20.2
C=C/C(C)=C(/O)C=N,23.9
C=CC(C)C(O)=C=N,43.1